[R]c1ccccn1 with borane (addition): computed barriers for 6 substituents R (gas phase, no zero-point energy; relative to separate molecules; lowest routes found; from a machine-learned potential, ±0.7 kcal/mol)

R = propynyl: B.CC#Cc1ccccn1 → BC1C=CCC(C#CC)=N1

barrier, reaction energy (kcal/mol)
R = aminomethyl, 33.7, -3.9
R = propynyl, 34.6, -2.9
R = oxiranyl, 34.6, -3.0
R = difluoromethyl, 34.8, -4.3
R = carboxymethyl, 35.3, -2.2
R = H, 35.4, -2.0